Retro-[3+2] cycloaddition, calculated (gas phase, no zero-point energy; closed-shell steps only)

barrier in kcal/mol
O=C=C1SCC(F)S1 → C=CF.[O+]#CC(=S)[S-]: 41.5 ± 0.8
C=C1N(C)OCC1(CO)NN → C=C([N-]C)/C(CO)=[NH+]\N.C=O: 50.3 ± 2.1
NC1(C=S)OCOO1 → C=O.[NH2+]=C(C=S)O[O-]: 30.1 ± 0.6
C=C(C)C1CNN(C)O1 → C=C(C)C=O.C=[NH+][N-]C: 24.5 ± 0.6